Loss of hydrogen, calculated reaction energy (gas phase, electronic energies; products apart; closed-shell steps only; machine-learned potential, ±1.8 kJ/mol)

(reaction energy; kJ/mol)
CC1=C(S)CC1>>C=C1CCC1=S.[H][H]  +133
CC1N/C1=C(\N)O>>CC1N=C1C(=N)O.[H][H]  +77
CC(O)CO[SiH3]>>OC1CO[SiH2]C1.[H][H]  +63
OC1=C(Cl)CC1>>O=C1CC=C1Cl.[H][H]  +108
NC1=C(Br)CCO1>>N=C1OCC=C1Br.[H][H]  +106
OCC#CCl>>O=CC#CCl.[H][H]  +109